Loss of methanethiol: 7 computed examples (electronic energies, gas phase; products apart; closed-shell steps only; ±2 kJ/mol)

(reaction energy, barrier; kJ/mol)
CSC(=N)CC(=O)Br>>CS.N=C=CC(=O)Br  125  297
CS[C@]1(O)CC(=S)O[C@H]1C>>CC1OC(=S)CC1=O.CS  60  203
CNCC(O)(O)CS>>CNCC(=O)O.CS  14  333
CS/C(O)=C(\N)C(C)O>>CC(O)C(N)=C=O.CS  104  220
CS[C@]1(Br)C[C@@H]1C>>CC1C=C1Br.CS  213  365
CS[C@H](N)[C@@H](C)[C@@H](C)F>>CS.C[C@@H](F)[C@H](C)C=N  80  198
CSC(C)CCN>>C=CCCN.CS  97  302